Computed reactions and their energies (gas phase, electronic energies; reactants and products apart; closed-shell steps only; machine-learned potential, ±3 kJ/mol)

reaction, reaction energy (kJ/mol)
C=[O+][O-].CC(=O)O/C=C/CCl>>CC(=O)O[C@@H]1OOC[C@H]1CCl,-291
C=[O+][O-].CC(=O)O/C=C/CCl>>CC(=O)O[C@@H]1COO[C@H]1CCl,-282
C=[O+][O-].CC(=O)O/C=C/CCl>>C=O.CC(=O)O/C=C(\O)CCl,-388
O=C1CCC1(F)NO>>N=C(F)CCC(=O)O,-299
O=C1CCC1(F)NO>>N=O.OC1=C(F)CC1,+198
O=C1CCC1(F)NO>>ON1[C@]2(F)CC[C@]12O,+89
C=[O+][O-].NC(=O)/C=C/CCl>>NC(=O)[C@@H]1COO[C@H]1CCl,-272
C=[O+][O-].NC(=O)/C=C/CCl>>NC(=O)[C@@H]1OOC[C@H]1CCl,-281
C=[O+][O-].NC(=O)/C=C/CCl>>NC1(/C=C/CCl)OCOO1,-156
C=[O+][O-].NC(=O)/C=C/CCl>>NC1=CC(CCl)OOCO1,-159
C=[O+][O-].NC(=O)/C=C/CCl>>C=O.NC(=O)[C@@H]1O[C@H]1CCl,-335
C=[O+][O-].NC(=O)/C=C/CCl>>C=O.O=C(/C=C/CCl)[NH2+][O-],-80
C=[O+][O-].NC(=O)/C=C/CCl>>C=CC(OOCCl)C(N)=O,-187
CC#CPCN.CCC(=O)CC>>CCC(O)(CC)C(C)=C=PCN,-53
CC#CPCN.CCC(=O)CC>>C=C=C(PCN)C(O)(CC)CC,-20
CC#CPCN.CCC(=O)CC>>CC#CP(CN)C(O)(CC)CC,-47
CC#CPCN.CCC(=O)CC>>CC#CP(CN)OC(CC)CC,-86
CC#CPCN.CCC(=O)CC>>CC.CC#CPCNC(=O)CC,-50
CC#CPCN.CCC(=O)CC>>CCC(CC)(CN)OC(C)=C=P,+2
BrCC12NC1=CNO2>>[NH-]c1c[nH+]oc1CBr,-171
BrCC12NC1=CNO2>>[O-]/[NH+]=C\C1=C(CBr)N1,-33
C=c1occ(C)c1=C=N>>Cc1coc(C)c1C#N,-174
C=c1occ(C)c1=C=N>>Cc1coc2c1[C]NC2,+47
C=c1occ(C)c1=C=N>>C=C1OC=C(C)C12C=N2,+79
C=COC.ClC/C=C/c1cccs1>>CO[C@@H]1C[C@H]2C=CSC2=C[C@H]1CCl,-89
C=COC.ClC/C=C/c1cccs1>>C=C(OC)C(/C=C1/CC=CS1)CCl,-23
CCn1cccc1OC>>CCC1(OC)C=CC=N1,+48
CCn1cccc1OC>>COC12C=CCN1CC2,+103
CCn1cccc1OC>>C=C.COc1ccc[nH]1,+99
CCn1cccc1OC>>C=O.CCn1cccc1,+50